Computed activation energies (gas phase, no zero-point energy; relative to separate molecules; closed-shell steps only)

BOC/[C:1](N)=C(/C=C)[NH:2][OH:3]>>BOC[C:1](N)(C(C=C)=[NH:2])[OH:3]
broken N2-O3; formed C1-O3
activation energy 28.8 ± 0.8 kcal/mol

BO[CH2:1]/C(N)=C(/C=C)[NH:2][OH:3]>>BO/[CH:1]=C(\N)C(C=C)=[NH:2].[OH2:3]
broken C1-H4, N2-O3; formed O3-H4
activation energy 34.1 ± 0.7 kcal/mol

BOC/C(=C(/C=[CH2:2])NO)[NH2:1]>>BOCC(/C(=C\[CH3:2])NO)=[NH:1]
broken N1-H3; formed C2-H3
activation energy 34.1 ± 0.7 kcal/mol

B[O:1][CH2:2]/C(N)=C(/C=C)[NH:3]O>>B[OH:1].C=C/C(C(N)=[CH2:2])=[N:3]\O
broken O1-C2, N3-H4; formed O1-H4
activation energy 39.4 ± 0.8 kcal/mol


C=CC(C(C)=O)[Si:1]1(C)[CH2:2][CH2:3]1>>C=C[C@@H](C(C)=O)[Si@H:1](C)[CH:2]=[CH2:3]
broken Si1-C3, C2-H4; formed Si1-H4
activation energy 64.7 ± 0.7 kcal/mol

C=C[CH:1](C(C)=[O:2])[Si]1(C)CC1>>C=C/[C:1](=C(/C)[OH:2])[Si]1(C)CC1
broken C1-H3; formed O2-H3
activation energy 69.0 ± 0.7 kcal/mol

C[Si]1([CH:2](C=[CH2:1])[C:3](C)=[O:4])CC1>>C[Si]1([C:2]2=C[CH2:1][O:4][CH:3]2C)CC1
broken C2-H5; formed C1-O4, C3-H5
activation energy 75.9 ± 2.1 kcal/mol

C=C[CH:1]([Si]1(C)CC1)[C:2](=O)[CH3:3]>>C=C[CH2:1][Si]1(C)CC1.O=[C:2]=[CH2:3]
broken C1-C2, C3-H4; formed C1-H4
activation energy 88.9 ± 0.7 kcal/mol

CC(=O)C([Si]1(C)C[CH2:3]1)[CH:2]=[CH2:1]>>CC(=O)[C@H]1[Si@@]2(C)C[C@H:3]2[CH2:1][CH2:2]1
broken C3-H4; formed C1-C3, C2-H4
activation energy 101.6 ± 0.7 kcal/mol


N=[C:1]1[O:2][CH2:3]N=[C:4]1Br>>Br[C:4]N=[CH2:3].N=[C:1]=[O:2]
broken C1-C4, O2-C3
activation energy 53.7 ± 0.5 kcal/mol

N=C1O[CH2:1][N:2]=C1Br>>N=c1o[cH:1][nH+:2][c-]1Br
broken C1-H3; formed N2-H3
activation energy 67.3 ± 0.5 kcal/mol

BrC1=NC[O:3][C:2]1=[NH:1]>>Br/C(=N/C[OH:3])[C:2]#[N:1]
broken N1-H4, C2-O3; formed O3-H4
activation energy 75.7 ± 0.5 kcal/mol

BrC1=N[CH2:2]OC1=[NH:1]>>Brc1n[cH:2]oc1[NH2:1]
broken C2-H3; formed N1-H3
activation energy 94.7 ± 0.5 kcal/mol

N=[C:1]1C(Br)=N[CH2:3][O:2]1>>N=[CH:1]/C(Br)=N\[CH:3]=[O:2]
broken C1-O2, C3-H4; formed C1-H4
activation energy 97.9 ± 0.5 kcal/mol


C=[C:1]=C(N)N=[CH2:2].O=C1OC1C[CH3:3]>>C=[CH:1]/C(N)=N\[CH2:2][CH2:3]CC1OC1=O
broken C3-H4; formed C1-H4, C2-C3
activation energy 39.5 ± 2.2 kcal/mol